Isomers, calculated energies in kcal/mol (gas phase, electronic energies; best shapes found; ±0.6 kcal/mol)

| isomer | energy |
|---|---|
| O=CC1=NC(Cl)=CC1 | 0 |
| C=C/C(Cl)=N/C=C=O | 17 |
| C=C/C(Cl)=N\C=C=O | 23 |
| [C-]#[N+]C(Cl)(C=C)C=O | 32 |
| C=CC(Cl)=[N+]=C=C[O-] | 51 |
| C=C=C(Cl)N=C=CO | 63 |